Loss of hydrogen fluoride, calculated (gas phase, electronic energies; products apart; closed-shell steps only; from a machine-learned potential, ±0.5 kcal/mol)

(barrier, reaction energy; kcal/mol)
CC(C)(F)C1CN1>>CC(C)=C1CN1.F  68  25
C=C1OCC(F)(Br)S1>>C=C1OC=C(Br)S1.F  63  11
NCC1(F)CBCO1>>F.NCC1=CBCO1  40  6
C[SiH2]CC(=O)F>>C[SiH2]C=C=O.F  56  24
C=C(C)C(F)(Br)/N=C\CC>>C=C(C)/C(Br)=N/C=C/C.F  55  1
CCC=C=C(F)Br>>C/C=C\C#CBr.F  72  10